[1,6] hydrogen shift, calculated reaction energy (electronic energies, gas phase; closed-shell steps only; machine-learned potential, ±0.6 kcal/mol)

(reaction energy; kcal/mol)
C/C=C(\F)N/C(=N/O)OC>>CC/C(F)=[NH+]\C(=N\[O-])OC  34.7
C=CS/C(=C/S)C(O)F>>C/C=[S+]\C(=C\[S-])C(O)F  16.3
C=NC#CNC>>C=[NH+][C-]=C=NC  23.8
C=CP1C(=C)CC=C1C>>C=C1C=CC(C)=P1=CC  32.5
CC=C=C=C(O)SC>>C=[S+][C-](O)C#CCC  26.3
C=C(N=N)SC(C)=O>>C=C([O-])SC(=C)N=[NH2+]  45.4